Loss of ammonia, calculated barrier and reaction energy (electronic energies, gas phase; products apart; closed-shell steps only; ±3 kJ/mol)

(barrier, reaction energy; kJ/mol)
NOC(F)C=S → N.O=C(F)C=S: 255, -166
CB(CO)[C@@](F)(P)C[C@@H](N)O → CB(CO)C(F)(P)CC=O.N: 181, 56
CB(CO)[C@@](F)(P)C[C@@H](N)O → CB(CO)C(F)(P)/C=C/O.N: 287, 88
C[C@@H]1N[C@H](C)[C@@H](C)[C@]1(C)N → C=C1[C@H](C)N[C@H](C)[C@H]1C.N: 322, 67
CC(C)(N)NCO → C=C(C)NCO.N: 311, 60
CCC[C@@H](N)[C@@H](C)CF → CC/C=C/C(C)CF.N: 317, 58
BCC(C)C(C)(C)N → BCC(C)C(=C)C.N: 301, 63
C/C=C1/CS[C@@H](C)[C@@H]1N → C/C=C1\C=C(C)SC1.N: 293, 25
C=C(CBr)CC(C)N → C=CCC(=C)CBr.N: 306, 73
C[C@@H](N)[C@@H](C(=O)O)[C@@H](C)O → C=C[C@@H](C(=O)O)[C@@H](C)O.N: 307, 67